Computed reactions, easiest found (gas phase, no zero-point energy; products in contact; machine-learned potential, ±0.7 kcal/mol)

# C=CCC1=CC(N)(S)NC1
1. C=CCC1=CC(N)=[NH+]C1.[SH-]; barrier 16.6 kcal/mol   ΔE = -0.4 kcal/mol
2. C=CC/C(=C/C(N)=S)CN; barrier 27.7 kcal/mol   ΔE = -5.2 kcal/mol
3. C=CCC1=CC([NH3+])([S-])NC1; barrier 28.3 kcal/mol   ΔE = 15.7 kcal/mol